Calculated reactions, lowest barriers found (electronic energies, gas phase; reactants and products apart; closed-shell steps only)

Reactions of CCN=C=C=C=S
- C=C.N#CC=C=S: Ea = 2.04 ± 0.02 eV; reaction energy 0.41 ± 0.02 eV  (loss of ethylene)
- C=C.N=C=C=C=S: Ea = 3.04 ± 0.02 eV; reaction energy 1.04 ± 0.02 eV  (loss of ethylene)
- C/C=N/C#CC=S: Ea = 3.39 ± 0.02 eV; reaction energy 0.63 ± 0.02 eV  ([1,5] hydrogen shift)
- CC1N=C1C=C=S: Ea = 3.96 ± 0.02 eV; reaction energy 0.69 ± 0.02 eV


Reactions of Nc1ccc(CC(O)O)cc1
- Nc1ccc(CC=O)cc1.O: Ea = 2.06 ± 0.03 eV; reaction energy 0.52 ± 0.03 eV  (loss of water)
- C=C1C=CC(N)=CC1.O=CO: Ea = 2.58 ± 0.04 eV; reaction energy 1.49 ± 0.03 eV  (loss of formic acid)
- Cc1ccc(N)cc1.O=CO: Ea = 3.48 ± 0.03 eV; reaction energy 0.12 ± 0.03 eV  (loss of formic acid)
- NC1=CC=C2C[C@@H](O)O[C@@H]2C1: Ea = 3.55 ± 0.03 eV; reaction energy 1.03 ± 0.03 eV
- N=C1C=CC(CC(O)O)=CC1: Ea = 3.98 ± 0.03 eV; reaction energy 1.18 ± 0.03 eV


Reactions of Cc1ccc(C(O)(O)CC=O)cc1
- Cc1ccc(C(=O)CC=O)cc1.O: Ea = 2.15 ± 0.02 eV; reaction energy 0.34 ± 0.02 eV  (loss of water)
- Cc1ccccc1.O=CCC(=O)O: Ea = 3.52 ± 0.02 eV; reaction energy 0.15 ± 0.02 eV


Reactions of C#CCC(O)O
- C=C=C.O=CO: Ea = 1.80 ± 0.01 eV; reaction energy 0.08 ± 0.01 eV  (loss of formic acid)
- C#CCC=O.O: Ea = 2.06 ± 0.01 eV; reaction energy 0.55 ± 0.01 eV  (loss of water)
- C#C/C=C/O.O: Ea = 3.02 ± 0.01 eV; reaction energy 0.72 ± 0.01 eV  (loss of water)
- C#CC.O=CO: Ea = 3.40 ± 0.01 eV; reaction energy 0.02 ± 0.01 eV  (loss of formic acid)
- C#CCC(=O)O.[H][H]: Ea = 3.58 ± 0.01 eV; reaction energy 0.51 ± 0.01 eV  (loss of hydrogen)


Reactions of CB1COC1=S.CPC(=O)F
- CPC(=O)OC[B-](C)(F)C#[S+]: Ea = 0.19 ± 0.03 eV; reaction energy -1.57 ± 0.03 eV


Reactions of Nn1cccc1
- NC1C=CC=N1: Ea = 2.48 ± 0.02 eV; reaction energy -0.35 ± 0.02 eV  ([1,5] shift of a group)
- NN1[C]CC=C1: Ea = 2.71 ± 0.02 eV; reaction energy 1.98 ± 0.02 eV  ([1,2] hydrogen shift)
- N=[N+]1[CH-]C=CC1: Ea = 3.47 ± 0.02 eV; reaction energy 1.24 ± 0.02 eV  ([1,3] hydrogen shift)
- [NH-][N+]1=CCC=C1: Ea = 4.31 ± 0.02 eV; reaction energy 1.36 ± 0.02 eV  ([1,4] hydrogen shift)


Reactions of S=C1CCC(Cl)OC1
- Cl.S=C1CC=COC1: Ea = 1.83 ± 0.02 eV; reaction energy 0.85 ± 0.02 eV  (loss of hydrogen chloride)
- SC1=COC(Cl)CC1: Ea = 2.55 ± 0.02 eV; reaction energy 0.02 ± 0.02 eV  ([1,3] hydrogen shift)
- SC1=CCC(Cl)OC1: Ea = 2.58 ± 0.02 eV; reaction energy 0.07 ± 0.02 eV  ([1,3] hydrogen shift)
- C=C(S)CCC(=O)Cl: Ea = 2.73 ± 0.02 eV; reaction energy -0.20 ± 0.02 eV
- S=C1COCC(Cl)C1: Ea = 2.87 ± 0.03 eV; reaction energy 0.23 ± 0.02 eV
- S=C1COC(CCl)C1: Ea = 3.61 ± 0.02 eV; reaction energy 0.19 ± 0.02 eV


Reactions of C=NC(F)=C=C=CC
- CC1C#CC(F)=NC1: Ea = 1.27 ± 0.03 eV; reaction energy 0.27 ± 0.02 eV  (ring closure (ring of 6))
- C=CC#C/C(F)=N\C: Ea = 1.77 ± 0.03 eV; reaction energy -0.60 ± 0.02 eV  ([1,7] hydrogen shift)
- C=NC#CC#CC.F: Ea = 2.84 ± 0.03 eV; reaction energy 0.68 ± 0.02 eV  (loss of hydrogen fluoride)
- C=CC#CC(F)N=C: Ea = 2.98 ± 0.02 eV; reaction energy -0.18 ± 0.02 eV  ([1,5] hydrogen shift)


Reactions of C=C(C)C(=C)CC(C)CN=N
- C=C(C)[C@@]1(C)C[C@H](C)C=NN1: Ea = 1.89 ± 0.03 eV; reaction energy -0.93 ± 0.03 eV
- C=C(C)C(=C)CC(C)/C=N/N: Ea = 2.96 ± 0.03 eV; reaction energy -0.21 ± 0.03 eV  ([1,3] hydrogen shift)
- C=C1CC(CN=N)CC1(C)C: Ea = 3.41 ± 0.09 eV; reaction energy -0.60 ± 0.03 eV


Reactions of CC1(O)COC1(F)F
- CC(=O)CO[C]F.F: Ea = 2.24 ± 0.03 eV; reaction energy 1.94 ± 0.02 eV  (loss of hydrogen fluoride)
- C=C(C)O.O=C(F)F: Ea = 2.54 ± 0.02 eV; reaction energy 0.01 ± 0.02 eV  (retro-[2+2] cycloaddition)
- CC1(C(O)(F)F)CO1: Ea = 3.00 ± 0.03 eV; reaction energy 0.08 ± 0.02 eV
- C=C1COC1(F)F.O: Ea = 3.39 ± 0.02 eV; reaction energy 0.94 ± 0.02 eV  (loss of water)
- C=O.CC(O)=C(F)F: Ea = 3.62 ± 0.03 eV; reaction energy 1.42 ± 0.02 eV  (retro-[2+2] cycloaddition)
- CC1=COC1(F)F.O: Ea = 3.62 ± 0.02 eV; reaction energy 1.20 ± 0.02 eV  (loss of water)
- COC(F)(F)C(C)=O: Ea = 3.64 ± 0.02 eV; reaction energy -0.22 ± 0.02 eV


Reactions of CC(C)[C@@](C)(N)[C@@H](C)C(N)=O
- CC(=C=O)C(C)(N)C(C)C.N: Ea = 3.68 ± 0.03 eV; reaction energy 1.68 ± 0.03 eV  (loss of ammonia)
- C=CC.C[C-]([NH3+])C(C)C(N)=O: Ea = 4.00 ± 0.04 eV; reaction energy 3.57 ± 0.03 eV  (loss of propene)
- C/C(N)=C(\C)C(N)=O.CCC: Ea = 4.09 ± 0.03 eV; reaction energy 0.51 ± 0.03 eV


Reactions of CC[C@@H]1C[C@]1(O)[C@@H](C)O
- CCCC/C(O)=C(/C)O: Ea = 3.24 ± 0.09 eV; reaction energy -0.33 ± 0.02 eV